Calculated barriers (electronic energies, gas phase; relative to separate molecules; machine-learned potential)

**C=C(C[C@@](C)(O)S)[C@H](C)O**

| product | barrier (kJ/mol) |
|---|---|
| C=C(CC(C)=S)C(C)O.O | 185 ± 3 |
| C=C(CC(C)=O)C(C)O.S | 196 ± 3 |

---

**CC1=CC=CC1.O=C=NC#CO**

| product | barrier (kJ/mol) |
|---|---|
| C[C@@H]1CC=C[C@H]1C(=C=O)N=C=O | 62 ± 4 |
| CC1=C[C@@H]2C(O)=C=NC(=O)[C@@H]2C1 | 71 ± 4 |
| C[C@@]12CC=C[C@@H]1C(O)=C=NC2=O | 85 ± 4 |
| C[C@@]12CC=C[C@@H]1C(=O)N=C=C2O | 94 ± 4 |

---

**CC1=C[C@@H]2CCO[C@@]1(C)C2**

| product | barrier (kJ/mol) |
|---|---|
| CC1=C(C)CC(CC=O)C1 | 206 ± 2 |
| CC1=C(C)[C@@H]2OCC[C@@H]2C1 | 254 ± 2 |
| C=C1CC(CCO)C=C1C | 275 ± 2 |
| C=CO[C@@]1(C)CC=C[C@@H]1C | 279 ± 2 |
| C[C@@]12OCC[C@H]3C[C@]1(C)[C@H]32 | 419 ± 9 |
| C=C1CC(/C=C/C)CCO1 | 426 ± 2 |
| C=C1OCCC(C)C=C1C | 471 ± 2 |

---

**O=C(C/C=C(\O)CP)SO**

| product | barrier (kJ/mol) |
|---|---|
| O=C(CP)[C@@H]1C[C@@]1(O)SO | 117 ± 3 |
| O=[SH]C(=O)CCC(=O)CP | 151 ± 3 |
| O=C(CP)CCC(=O)SO | 267 ± 3 |
| O=C=C/C=C(\O)CP.[OH2+][S-] | 303 ± 3 |
| O=CC/C=C(\O)CPSO | 391 ± 3 |